Isomers, calculated energies in kJ/mol (electronic energies, gas phase; best shapes found)

isomer,energy
SCC1NC=NS1,0
NC1CSC=NS1,5 ± 2
C1S[C@H]2NS[C@@H]1N2,23 ± 2
N=CCS/C=N\S,96 ± 2
[NH2+]=CCS/N=C\[S-],118 ± 2
[C-]#[N+]SC(N)CS,128 ± 2
NC1C[S+]1/N=C\[S-],133 ± 2
N=CCSCN=S,170 ± 9
C1N=S2NC2CS1,201 ± 2

isomer,energy
COC(=O)C1=NCCC1,0
C=N/C(=C\C)C(=O)OC,77 ± 3
C=C/C(=N\C)C(=O)OC,96 ± 3
COC(=O)C1=NCC1C,98 ± 3
C#[N+]/C(CC)=C(\[O-])OC,177 ± 3
C=C/C(N=C)=C(\O)OC,199 ± 3

isomer,energy
CC(=O)Cc1cc(CO)n[nH]1,0
CC(=O)CC1C=C(CO)N=N1,118 ± 3
CC(=O)C[C@H]1NN=C2CO[C@@H]21,242 ± 3

isomer,energy
FC(F)(F)Oc1cc(OC(F)(F)F)[nH]n1,0
O=C=C/C(=N\NC(F)(F)F)OC(F)(F)F,89 ± 4
FC(F)(F)OC1=CC(OC(F)(F)F)N=N1,120 ± 4
FC(F)(F)Oc1cc([OH+]C(F)(F)F)n[n-]1,319 ± 4

isomer,energy
OCc1cc(C(F)(F)F)n[nH]1,0
OCc1cc(C(F)(F)F)[nH]n1,7 ± 3
OCC1=CC(C(F)(F)F)N=N1,117 ± 3
FC(F)(F)C1=CC2(CO2)NN1,197 ± 3

isomer,energy
C[Si](C)(C)c1cc(CCl)n[nH]1,0
C[Si](C)(C)c1cc(CCl)[nH]n1,11 ± 3
C[Si](C)(C)C1C=C(CCl)N=N1,98 ± 3
C[Si](C)(C)C1=C/C(=C\Cl)NN1,142 ± 3
C[Si](C)(C)C1=[NH+][N-]/C(=C\Cl)C1,182 ± 3